Calculated relative energies of isomers, eV (gas phase, electronic energies; best shapes found)

NC(Br)C#CC(=O)C(=O)F < [NH2+]=CC(Br)=C=C([O-])C(=O)F < O=C(F)C(O)=C=C1NC1Br < NC=C=C=C(OBr)C(=O)F
0.00, 0.58 ± 0.03, 1.12 ± 0.03, 1.68 ± 0.03

CCC1(C)CNB1Cl < CCC(C)(Cl)B=NC < CCC(C)(Cl)/B=N/C < C=NBC(C)(Cl)CC < CCC(C)(Cl)B1CN1 < CCC(C)(Cl)[BH-]1C=[NH+]1
0.00, 1.26 ± 0.02, 1.31 ± 0.02, 1.49 ± 0.02, 2.06 ± 0.02, 2.75 ± 0.02

CP1COC(Cl)=[N+]1[O-] < CP1COC1(Cl)N=O < CP(C[O-])C(Cl)=[N+]=O
0.00, 0.82 ± 0.02, 2.26 ± 0.09

C[C@@H]1[C@@H](C)NN(S)S[C@H]1C < CC(=S)[C@H](C)[C@@H](C)NNS < CC(=S)[C@H](C)[C@@H](C)[NH2+]N[S-]
0.00, 0.18 ± 0.03, 1.19 ± 0.03

CC1C=COC(=S)C1 < CC1C=COC(S)=C1 < CC(=S)/C(C)=C\C=O < CC(=S)C/C=C\C=O ≈ C/C(=C/C=O)CC=S < CC(C=C=S)CC=O < C[C@]12C=CO[C@@]1(S)C2 < C=C/C=C\OC(=C)S
0.00, 0.38 ± 0.02, 0.40 ± 0.02, 0.52 ± 0.02, 0.52 ± 0.02, 0.73 ± 0.02, 0.83 ± 0.02, 1.30 ± 0.02

C/C=C1\ON=C(Cl)O1 < CO/N=C(/Cl)C=C=O < C#CO/C(Cl)=N\OC
0.00, 0.17 ± 0.02, 2.45 ± 0.02